[1,6] hydrogen shift: 4 computed examples (electronic energies, gas phase; closed-shell steps only; ±0.7 kcal/mol)

reaction energy in kcal/mol
- O=CN1CONC(=O)C1 → [O-]C1=NOC/[N+](=C\O)C1: 50.1
- N#CC/C=C/CC=O → [NH+]#CC/C=C/C=C\[O-]: 61.5
- CC1=C=NC(N)C(N)=C1F → CC1=C(F)C(=N)C(N)N[C]1: -10.6
- O=CN1CONC(=O)C1 → [O-]C1=NOC/[N+](=C/O)C1: 49.7